Computed reactions and their energies (gas phase, electronic energies; products apart; closed-shell steps only; from a machine-learned potential)

reactant: C=C[C:1]1=NC=C[SiH2:2]1
product: C=C[CH:1]1N=CC=[SiH:2]1
bonds: broken Si2–H3; formed C1–H3
reaction energy: 95 ± 2 kJ/mol

reactant: [NH2+]=[C:1]1O[B-:3]2(C[CH:4]2[NH2:5])C1=[O:2]
product: N[C:1]12O[B-:3]1(C[CH:4]=[NH:5])C2=[OH+:2]
bonds: broken B3–C4, N5–H6; formed C1–B3, O2–H6
reaction energy: -44 ± 4 kJ/mol

reactant: C/C(=[CH:1]\C)[CH2:2]/[C:3](C)=[CH:4]/C
product: CC([CH2:1]C)=[CH2:2].C[C:3]#[C:4]C
bonds: broken C2–C3, C4–H5; formed C1–H5
reaction energy: 140 ± 2 kJ/mol

reactant: C/C=C(\C)[CH2:1]/C(C)=[CH:2]/C
product: C/C=C(C)/[CH:1]=C(\C)[CH2:2]C
bonds: broken C1–H3; formed C2–H3
reaction energy: 0 ± 2 kJ/mol